Loss of methane, calculated (gas phase, electronic energies; products apart; closed-shell steps only; machine-learned potential)

(barrier, reaction energy; eV)
- C=C[C@H](C)CC[C@@H](C)O → C.C=CC(C)CCC=O: 3.92 ± 0.02, 0.49 ± 0.02
- C=C(CNC(C)C)C(C)F → C.C=C(C/N=C/C)C(C)F: 3.74 ± 0.09, 0.56 ± 0.03
- C=C(CC)C(C)=N → C.C=C(C#N)CC: 4.44 ± 0.02, 0.23 ± 0.02
- CC1NNC1(C)C → C.CC1=NNC1C: 3.74 ± 0.09, 0.49 ± 0.02
- C[C@@]1(F)C[C@]1(C)O → C.CC1(F)CC1=O: 4.37 ± 0.02, 1.21 ± 0.02
- C[C@]1(N)NCC[C@@H]1N → C.NC1=NCCC1N: 3.44 ± 0.02, 0.10 ± 0.02
- C=C(C)/C(N)=C\S → C.C=C=C(N)C=S: 3.35 ± 0.02, 1.21 ± 0.02
- C[C@H](NC=N)[C@@](C)(N)O → C.CC(NC=N)C(N)=O: 3.79 ± 0.03, -0.07 ± 0.03
- C=C1C(C)(C)NC1(C)F → C.C=C1C(C)=NC1(C)F: 4.49 ± 0.03, 0.69 ± 0.03